Calculated reaction path (electronic energies, gas phase; machine-learned potential, ±2 kJ/mol)

COCC(N)NO → COCC=N.NO

17
reactant, positions in Å
C 2.105 -0.340 1.202
O 1.147 0.293 0.382
C -0.152 -0.224 0.588
C -1.126 0.450 -0.367
N -2.390 -0.236 -0.228
N -0.685 0.475 -1.765
O 0.346 1.443 -1.954
H 2.134 -1.416 1.006
H 1.880 -0.179 2.259
H 3.072 0.095 0.968
H -0.470 -0.064 1.622
H -0.151 -1.307 0.397
H -1.249 1.495 -0.088
H -3.067 0.188 -0.849
H -2.296 -1.202 -0.517
H -0.271 -0.426 -2.000
H 1.013 1.236 -1.285

17
transition state, 233 kJ/mol above the reactant
C 2.147 -0.394 1.069
O 1.089 0.205 0.347
C -0.175 -0.329 0.710
C -1.221 0.431 -0.061
N -2.517 -0.091 -0.250
N -0.837 0.484 -1.553
O 0.045 1.483 -2.064
H 2.180 -1.472 0.888
H 2.031 -0.219 2.140
H 3.072 0.057 0.727
H -0.346 -0.220 1.784
H -0.220 -1.397 0.457
H -1.220 1.484 0.235
H -2.013 0.375 -1.634
H -2.497 -1.103 -0.150
H -0.470 -0.432 -1.821
H 0.794 1.420 -1.452

17
product, 55 kJ/mol relative to the reactant
C 1.876 -0.328 0.670
O 0.691 0.446 0.684
C -0.448 -0.363 0.912
C -1.678 0.485 0.772
N -2.741 0.383 1.461
N 0.035 -0.033 -2.383
O 0.372 1.303 -1.973
H 1.831 -1.081 -0.119
H 2.026 -0.819 1.634
H 2.701 0.352 0.480
H -0.406 -0.809 1.911
H -0.480 -1.164 0.166
H -1.646 1.232 -0.020
H -0.874 0.068 -2.826
H -2.634 -0.343 2.171
H 0.681 -0.226 -3.142
H 0.538 1.180 -1.027

Bond lengths, start to saddle to product (Å; atoms in order): C4–N6 1.47, 1.54, 3.63; N5–H14 1.01, 1.54, 4.69; N6–H14 2.57, 1.18, 1.01